Computed reactions, easiest found (electronic energies, gas phase; products apart, ions in contact; closed-shell steps only)

reactant: CPC1(C)CC1
product: CC/C(C)=P/C
barrier: 287 ± 9 kJ/mol
reaction energy: -29 ± 2 kJ/mol

reactant: CPC1(C)CC1
product: CC/C(C)=P\C
barrier: 297 ± 9 kJ/mol
reaction energy: -29 ± 2 kJ/mol

reactant: CPC1(C)CC1
product: C=C(CC)PC
barrier: 320 ± 9 kJ/mol
reaction energy: -20 ± 2 kJ/mol

reactant: CPC1(C)CC1
product: C.CP=C1CC1
barrier: 406 ± 9 kJ/mol
reaction energy: 120 ± 2 kJ/mol

reactant: CPC1(C)CC1
product: CCC1(C)CP1
barrier: 429 ± 9 kJ/mol
reaction energy: -27 ± 2 kJ/mol

reactant: C=C(F)C1=C(CC)C1
product: C/C=C1\C\C1=C(/C)F
barrier: 258 ± 2 kJ/mol
reaction energy: -15 ± 2 kJ/mol

reactant: C=C(F)C1=C(CC)C1
product: C/C(F)=C1/CC12CC2
barrier: 274 ± 9 kJ/mol
reaction energy: 17 ± 2 kJ/mol

reactant: C=C(F)C1=C(CC)C1
product: CCC1=CC/1=C(\C)F
barrier: 275 ± 2 kJ/mol
reaction energy: 35 ± 2 kJ/mol

reactant: C=C(F)C1=C(CC)C1
product: C=C(F)C(C)=C=CC
barrier: 278 ± 3 kJ/mol
reaction energy: -75 ± 2 kJ/mol

reactant: C=C(F)C1=C(CC)C1
product: C=C1C/C1=C(\F)CC
barrier: 324 ± 9 kJ/mol
reaction energy: -6 ± 2 kJ/mol

reactant: C=C=CN(C)C
product: C=C[CH-][N+](=C)C
barrier: 152 ± 2 kJ/mol
reaction energy: 37 ± 2 kJ/mol

reactant: C=C=CN(C)C
product: C=C[C]N(C)C
barrier: 224 ± 2 kJ/mol
reaction energy: 68 ± 2 kJ/mol

reactant: C=C=CN(C)C
product: C[N+]1(C)C=[C-]C1
barrier: 261 ± 2 kJ/mol
reaction energy: 229 ± 2 kJ/mol

reactant: C=C=CN(C)C
product: C=C(C)/C=N/C
barrier: 322 ± 2 kJ/mol
reaction energy: -120 ± 2 kJ/mol

reactant: C=C=CN(C)C
product: C#CCN(C)C
barrier: 345 ± 2 kJ/mol
reaction energy: 13 ± 2 kJ/mol

reactant: C=C(C)[C@@H]1C=C1[C@@H](O)Cl
product: C=C(C)C1C=C1C=O.Cl
barrier: 154 ± 3 kJ/mol
reaction energy: 48 ± 3 kJ/mol

reactant: C=C(C)[C@@H]1C=C1[C@@H](O)Cl
product: CC(C)=CC=C=C(O)Cl
barrier: 165 ± 3 kJ/mol
reaction energy: -77 ± 3 kJ/mol

reactant: N/C=C\C(Cl)CO
product: [Cl-].[NH2+]=C/C=C\CO
barrier: 86 ± 2 kJ/mol
reaction energy: 46 ± 2 kJ/mol

reactant: N/C=C\C(Cl)CO
product: C=O.NC/C=C/Cl
barrier: 239 ± 2 kJ/mol
reaction energy: 124 ± 2 kJ/mol

reactant: N/C=C\C(Cl)CO
product: NC[C@@H]1OC[C@H]1Cl
barrier: 341 ± 2 kJ/mol
reaction energy: 61 ± 2 kJ/mol

reactant: C/C=C1\C=CSS1
product: CC1S/C1=C\C=S
barrier: 148 ± 2 kJ/mol
reaction energy: 92 ± 2 kJ/mol

reactant: C/C=C1\C=CSS1
product: C/C=C1/SC1C=S
barrier: 242 ± 9 kJ/mol
reaction energy: 113 ± 2 kJ/mol

reactant: C/C=C1\C=CSS1
product: C[C@@H]1C(=S)[C@H]1C=S
barrier: 257 ± 9 kJ/mol
reaction energy: 157 ± 2 kJ/mol

reactant: C/C=C1\C=CSS1
product: C1=CC2(CC2)SS1
barrier: 291 ± 9 kJ/mol
reaction energy: 59 ± 2 kJ/mol

reactant: C/C=C1\C=CSS1
product: C=CC1=CCSS1
barrier: 340 ± 2 kJ/mol
reaction energy: 17 ± 2 kJ/mol

reactant: C/C=C1\C=CSS1
product: C[C@@H]1C2=C[C@H]1SS2
barrier: 393 ± 2 kJ/mol
reaction energy: 323 ± 2 kJ/mol

reactant: C=C=CC(=O)O
product: C#CC.O=C=O
barrier: 186 ± 1 kJ/mol
reaction energy: -22 ± 1 kJ/mol

reactant: C=C=CC(=O)O
product: C=C1C=C(O)O1
barrier: 198 ± 1 kJ/mol
reaction energy: 118 ± 1 kJ/mol

reactant: C=C=CC(=O)O
product: C#CC=C(O)O
barrier: 216 ± 1 kJ/mol
reaction energy: 82 ± 1 kJ/mol

reactant: C=C=CC(=O)O
product: C=C=C.O=C=O
barrier: 283 ± 1 kJ/mol
reaction energy: -16 ± 1 kJ/mol

reactant: C=C=CC(=O)O
product: C#CC=C=O.O
barrier: 286 ± 1 kJ/mol
reaction energy: 158 ± 1 kJ/mol

reactant: C=C=CC(=O)O
product: C=C=C=C=O.O
barrier: 328 ± 1 kJ/mol
reaction energy: 175 ± 1 kJ/mol

reactant: CC1(C=O)BN=NCC1
product: B/N=N/CCC(=C)C=O
barrier: 116 ± 3 kJ/mol
reaction energy: 38 ± 3 kJ/mol

reactant: CC1(C=O)BN=NCC1
product: CC1(C=O)BCC1.N#N
barrier: 121 ± 3 kJ/mol
reaction energy: -98 ± 3 kJ/mol

reactant: CC1(C=O)BN=NCC1
product: CC1(C=[OH+])[BH-]=NN=CC1
barrier: 140 ± 3 kJ/mol
reaction energy: 63 ± 3 kJ/mol

reactant: CC1(C=O)BN=NCC1
product: CC1(C#[O+])[BH2-]N=NCC1
barrier: 145 ± 3 kJ/mol
reaction energy: 82 ± 3 kJ/mol

reactant: CC1(C=O)BN=NCC1
product: CC1(C=O)CC[BH-]1[N+]#N
barrier: 145 ± 9 kJ/mol
reaction energy: -106 ± 3 kJ/mol

reactant: CC1(C=O)BN=NCC1
product: CC1(C=O)BCCN=N1
barrier: 174 ± 9 kJ/mol
reaction energy: 47 ± 3 kJ/mol

reactant: FC(F)(F)OC=C=Cc1ccc(C(F)(F)F)cc1
product: FC(F)(F)O[C]/C=C\c1ccc(C(F)(F)F)cc1
barrier: 248 ± 5 kJ/mol
reaction energy: 126 ± 5 kJ/mol

reactant: FC(F)(F)OC=C=Cc1ccc(C(F)(F)F)cc1
product: FC(F)(F)OC=C=C[C@@]12C=C[C@@]3(C(F)(F)F)[C@@H]1[C@@H]23
barrier: 462 ± 5 kJ/mol
reaction energy: 312 ± 5 kJ/mol

reactant: C/C(=C/O)C1CCC1
product: CCC/C=C(\C)C=O
barrier: 194 ± 1 kJ/mol
reaction energy: -78 ± 1 kJ/mol

reactant: C/C(=C/O)C1CCC1
product: CCC/C=C(/C)C=O
barrier: 218 ± 1 kJ/mol
reaction energy: -68 ± 1 kJ/mol

reactant: C/C(=C/O)C1CCC1
product: CC(C=O)C1CCC1
barrier: 274 ± 1 kJ/mol
reaction energy: -29 ± 1 kJ/mol

reactant: C[S+]1[BH-]2BPC1C2
product: C=CPBBSC
barrier: 109 ± 2 kJ/mol
reaction energy: -48 ± 2 kJ/mol

reactant: CC[C@@]1(C)C[C@H](Cl)O1
product: CCC1(C)C=CO1.Cl
barrier: 182 ± 2 kJ/mol
reaction energy: 112 ± 2 kJ/mol

reactant: CC[C@@]1(C)C[C@H](Cl)O1
product: C=C(CC)CC=O.Cl
barrier: 194 ± 2 kJ/mol
reaction energy: 33 ± 2 kJ/mol

reactant: CC[C@@]1(C)C[C@H](Cl)O1
product: C=CCl.CCC(C)=O
barrier: 289 ± 2 kJ/mol
reaction energy: 37 ± 2 kJ/mol